Computed activation energies (gas phase, no zero-point energy; closed-shell steps only; machine-learned potential)

reaction, barrier (kcal/mol)
COP(C)N/C=C\C(C)C >> C.C/C=C/C=N/P(C)OC  69 ± 1
COP(C)N/C=C\C(C)C >> COP(C)/N=C/CC(C)C  73 ± 1
COP(C)N/C=C\C(C)C >> C=O.CPN/C=C\C(C)C  73 ± 1
CCC(C(C)C)N(C)O >> CC/C(=N\C)C(C)C.O  60 ± 1
CCC(C(C)C)N(C)O >> CC/C(=N/C)C(C)C.O  61 ± 1
CCC(C(C)C)N(C)O >> C=NO.CCCC(C)C  67 ± 2
CC1=COC(O)=C(C)O1 >> CC(=C=O)O/C(C)=C\O  51 ± 1
CC1=COC(O)=C(C)O1 >> C=C=C(O)O/C=C(/C)O  82 ± 1
CC1=COC(O)=C(C)O1 >> C[C@@]12COC(=O)[C@]1(C)O2  85 ± 1
CC1=COC(O)=C(C)O1 >> C=C1O[C@@H](C)[C@H]2O[C@@]12O  89 ± 1